[1,3] hydrogen shift, calculated (gas phase, no zero-point energy; closed-shell steps only; machine-learned potential)

(reaction energy, barrier; kcal/mol)
- CO/C=C/C(C)=O → C=C(O)/C=C/OC: +12.2 ± 0.3, 67.9 ± 0.3
- CS(=O)(=O)CC(O)(C#N)C(F)F → C=S(=O)(O)CC(O)(C#N)C(F)F: +48.5 ± 0.8, 66.0 ± 0.8
- N#C/C=C/C(=O)CCF → N#CC=C=C(O)CCF: +25.0 ± 0.6, 70.8 ± 0.6
- CCC1=C(O)OCCC1C → CC[C@H]1C(=O)OCC[C@@H]1C: -17.0 ± 0.4, 57.4 ± 0.4
- C=C(C)CC(=O)/C=C/CCl → C=C(C)/C=C(O)/C=C/CCl: +5.8 ± 0.7, 66.8 ± 0.7
- CP(C)/C=C/C(=O)COC(F)(F)F → CP(C)/C=C/C(O)=C\OC(F)(F)F: +9.8 ± 0.9, 65.6 ± 0.9
- NCN(N)C1=CPC1 → NCN(N)C1C=PC1: +7.6 ± 0.6, 82.8 ± 0.6
- CS(=O)C(C)(O)C#N → [CH2-][S+](O)C(C)(O)C#N: +29.8 ± 0.6, 54.1 ± 0.6
- C=CC(=O)CCCO → C=C/C(O)=C/CCO: +4.9 ± 0.3, 71.5 ± 0.3
- O=C(/C=C\F)CCF → OC(=C=CF)CCF: +25.4 ± 0.6, 66.4 ± 0.6